Computed reactions, easiest found (electronic energies, gas phase; relative to separate molecules; ±0.4 kcal/mol)

Reactions of C=C=C=C.O=CC(=O)CO
- C#CC(=C)C(O)C(=O)CO: activation energy 19.1 kcal/mol   ΔE = -28.0 kcal/mol  (addition)
- C#CC(=C)OC(C=O)CO: activation energy 34.8 kcal/mol   ΔE = -13.2 kcal/mol  (addition)